Computed reactant, transition state and product (electronic energies, gas phase; ±0.7 kcal/mol)

CC12CN1N(P)CC2(F)F → CC1(C)N=[N+]([PH-])CC1(F)F

Start (Å)
C 0.5 0.7 2.3
C 0.4 0.2 0.9
C 1.4 0.6 -0.1
N 0.1 1.2 -0.2
N -0.8 0.5 -1.1
P -0.8 1.2 -2.6
C -0.7 -1.0 -0.9
C -0.3 -1.1 0.6
F -1.4 -1.2 1.4
F 0.4 -2.2 0.8
H -0.5 0.8 2.7
H 1.0 -0.1 2.9
H 1.0 1.6 2.4
H 2.2 1.3 0.2
H 1.7 -0.2 -0.9
H -1.9 0.4 -3.1
H 0.2 0.4 -3.3
H 0.1 -1.4 -1.5
H -1.7 -1.5 -1.1

Saddle point (Å), 44 kcal/mol above the start
C 0.6 0.7 2.1
C 0.3 0.2 0.7
C 1.5 0.4 -0.3
N -0.5 1.2 -0.1
N -1.1 0.6 -1.0
P -0.5 1.2 -2.5
C -1.2 -0.9 -0.8
C -0.4 -1.1 0.5
F -1.3 -1.2 1.5
F 0.4 -2.2 0.5
H -0.3 0.7 2.6
H 1.3 -0.1 2.6
H 1.1 1.6 2.1
H 2.2 1.1 -0.1
H 1.8 -0.5 -0.8
H -1.0 0.2 -3.3
H 0.9 0.7 -1.8
H -0.8 -1.4 -1.6
H -2.3 -1.2 -0.7

Product (Å), -13 kcal/mol from the start
C 0.4 0.7 2.0
C 0.4 0.3 0.5
C 1.9 0.1 -0.0
N -0.2 1.3 -0.3
N -0.9 0.7 -1.2
P -1.8 1.5 -2.4
C -0.9 -0.8 -1.1
C -0.4 -1.0 0.2
F -1.4 -1.1 1.1
F 0.3 -2.1 0.4
H -0.6 0.9 2.3
H 0.9 -0.1 2.6
H 1.0 1.6 2.1
H 2.4 1.0 0.0
H 2.4 -0.6 0.6
H -2.3 0.4 -3.0
H 1.9 -0.3 -1.0
H -0.3 -1.2 -1.9
H -1.9 -1.2 -1.3

Bond lengths, start to saddle to product (Å; atoms in order): C3–N4 1.49, 2.18, 2.44; P6–H17 1.43, 1.61, 4.32; C3–H17 3.38, 1.64, 1.09